Calculated start, saddle point and product (gas phase, no zero-point energy; machine-learned potential, ±1.5 kJ/mol)

C=C1O[C@H]2C=C[C@@H]1CC2 → O=C1C[C@@H]2C=CCC[C@H]12 ([3,3] sigmatropic shift)

19
reactant, positions in Å
C 2.1 -1.5 -0.2
C 1.1 -0.6 -0.1
O 1.4 0.6 0.5
C 0.2 1.4 0.5
C -0.3 1.6 -0.9
C -0.6 0.4 -1.5
C -0.3 -0.8 -0.6
C -1.2 -0.6 0.7
C -0.9 0.7 1.3
H 1.9 -2.5 -0.6
H 3.1 -1.3 0.2
H 0.5 2.4 0.9
H -0.5 2.5 -1.4
H -0.9 0.3 -2.5
H -0.4 -1.7 -1.1
H -2.2 -0.7 0.3
H -1.0 -1.5 1.3
H -0.5 0.6 2.3
H -1.8 1.4 1.4

19
transition state, 159 kJ/mol above the reactant
C 2.1 -1.2 -0.9
C 1.2 -0.7 0.0
O 1.5 0.0 1.0
C -0.3 1.7 0.5
C -0.2 1.5 -0.9
C -0.3 0.2 -1.3
C -0.3 -0.9 -0.3
C -1.2 -0.6 0.9
C -1.0 0.8 1.4
H 1.7 -2.0 -1.6
H 3.1 -1.1 -0.8
H 0.0 2.6 0.9
H 0.1 2.3 -1.5
H -0.2 -0.0 -2.4
H -0.5 -1.9 -0.8
H -2.3 -0.7 0.5
H -1.1 -1.4 1.6
H -0.5 0.8 2.4
H -2.0 1.3 1.7

19
product, -17 kJ/mol relative to the reactant
C 1.7 -0.6 -1.0
C 1.2 -1.2 0.4
O 1.7 -1.4 1.4
C -0.4 1.8 0.2
C 0.0 1.3 -0.9
C 0.2 -0.2 -1.2
C -0.3 -1.1 -0.1
C -1.3 -0.5 0.9
C -0.9 0.9 1.4
H 2.0 -1.5 -1.6
H 2.5 0.1 -1.0
H -0.5 2.8 0.4
H 0.4 2.0 -1.7
H -0.2 -0.4 -2.2
H -0.6 -2.0 -0.4
H -2.3 -0.4 0.4
H -1.4 -1.2 1.7
H -0.1 0.8 2.1
H -1.7 1.4 1.9

Changing bonds at start, saddle and product (Å; atoms numbered as listed): O3-C4 1.45, 2.47, 4.00; C1-C6 3.54, 2.79, 1.56